Isomers by computed energy, kcal/mol (gas phase, no zero-point energy; best shapes found; ±0.8 kcal/mol)

isomer,energy
C[C@H]1SCC(C)(C)[C@H]1C,0.0
CS[C@@H]1CC[C@@H](C)[C@H]1C,5.5
C=C(C)[C@@H](C)[C@@H](C)SC,20.2

isomer,energy
[O-]c1cccc(-c2ccc(Cl)cc2)c1,0.0
Oc1[c-]c(-c2ccc(Cl)cc2)ccc1,34.1
Oc1[c-]ccc(-c2ccc(Cl)cc2)c1,37.6